Calculated relative energies of isomers, eV (gas phase, electronic energies; best shapes found; ±0.03 eV)

isomer,energy
CC1=CCC(=N)NC1=O,0.00
CC1=CCC(N)=NC1=O,0.18
C/C(=C/CC#N)C(N)=O,0.48
CC1=CCC(=N)N=C1O,0.59
C/C=C/CC(=N)N=C=O,0.93
C/C=C(/C)C(=O)NC#N,1.02
C/C=C(/C)C(=O)N=C=N,1.34
CC1=C([O-])[NH2+]C(=N)C=C1,1.70

isomer,energy
CCC(CBr)CBN,0.00
BNCC(CC)CBr,0.60
CC[C@@H](CBr)[C@H]1[BH2-][NH2+]1,1.67